CC(C)(C)C1=CC1 with 10 partners: lowest computed barriers found (gas phase, no zero-point energy; reactants and products apart; closed-shell steps only; machine-learned potential, ±0.7 kcal/mol)

| partner | products | barrier (kcal/mol) | reaction energy (kcal/mol) |
|---|---|---|---|
| dimethylborane | CB(C)[C@H]1C[C@@H]1C(C)(C)C | -2 | -61 |
| ozone | CC(C)(C)[C@]12C[C@H]1OOO2 | -2 | -76 |
| formonitrile oxide | CC(C)(C)[C@]12C[C@H]1C=NO2 | 8 | -71 |
| boron trifluoride | CC(C)(C)[C@]1(F)C[C@H]1B(F)F | 18 | -9 |
| hydrogen bromide | Br.CC1(C)CC12CC2 | 21 | -10 |
| formic acid | CC(C)(C)C1(OC=O)CC1 | 23 | -36 |
| methanethiol | CSC1(C(C)(C)C)CC1 | 35 | -45 |
| hydrogen fluoride | CC(C)(C)C1(F)CC1 | 37 | -36 |
| imidazole | CC(C)(C)C1=C[C@H]1[C@@H]1CN=CN1 | 38 | -5 |
| pyrrole | CC(C)(C)[C@H]1C[C@@H]1n1cccc1 | 55 | -44 |